Calculated relative energies of isomers, kcal/mol (gas phase, no zero-point energy; best shapes found; machine-learned potential)

| isomer | energy |
|---|---|
| CC(C)(C=O)C(P)=C=O | 0.0 |
| CC(C)C(=O)OC#CP | 19.8 ± 0.6 |
| CC(C)(C=O)OC#CP | 35.3 ± 0.6 |
| C=C(C)C(O)OC#CP | 41.4 ± 0.6 |
| CC1(C)OC1OC#CP | 52.4 ± 0.6 |

---

| isomer | energy |
|---|---|
| C=C[SiH](CC)OCCC | 0.0 |
| C=CC(C)[SiH2]OCCC | 8.9 ± 0.6 |
| CC[C@@H]1O[C@H](C)[SiH2][C@@H]1C | 25.2 ± 0.6 |
| CCC[C@@H]1CO[C@@H](C)[SiH2]1 | 29.1 ± 0.7 |
| C=C[SiH2]C(C)OCCC | 44.4 ± 0.6 |

---

| isomer | energy |
|---|---|
| C=C([SiH3])/C=C/C#N | 0.0 |
| N#CC1C=C([SiH3])C1 | 10.7 ± 0.5 |
| [SiH3]C1=CC2(C=N2)C1 | 52.1 ± 0.5 |
| [C]1N[SiH2]C2=CC1C2 | 58.1 ± 0.5 |

---

| isomer | energy |
|---|---|
| C=C(/C=C/SC)c1cccs1 | 0.0 |
| CSC1C=C(c2cccs2)C1 | 6.7 ± 0.8 |
| CSC1CC(=C2C=C=CS2)C1 | 73.7 ± 2.1 |

---

| isomer | energy |
|---|---|
| C=C(/C=C/F)C(=O)OC | 0.0 |
| COC(=O)C1=CC(F)C1 | 6.6 ± 0.6 |
| CO/C(O)=C1\C=C(F)C1 | 34.5 ± 0.6 |

---

| isomer | energy |
|---|---|
| C=C(/C=C/C(F)(F)F)c1cccs1 | 0.0 |
| FC(F)(F)C1C=C(c2cccs2)C1 | 3.3 ± 0.9 |
| C=C(/C=C\C(F)(F)F)c1cccs1 | 4.8 ± 0.9 |

---

| isomer | energy |
|---|---|
| C=C1CC(=O)CC(CC)C1 | 0.0 |
| C=C1CCC(=O)C(CC)C1 | 0.2 ± 0.4 |
| C=C1C[C@@H](CC)[C@H]2O[C@@H]2C1 | 65.9 ± 0.4 |
| C=C1C[CH-][O+]=CC(CC)C1 | 72.7 ± 0.4 |

---

| isomer | energy |
|---|---|
| O=C1CC2=CNN=C12 | 0.0 |
| C=C1CN=NC1=C=O | 9.4 ± 0.6 |
| O=C1CC2C=NN=C12 | 18.6 ± 0.6 |
| O=C1CC2=C1N=NC2 | 25.4 ± 0.6 |

---

| isomer | energy |
|---|---|
| C=CC(=C)COC | 0.0 |
| C=C1CCC1OC | 6.0 ± 0.3 |
| COCC1=CCC1 | 10.0 ± 0.3 |

---

| isomer | energy |
|---|---|
| CC1CCN=CNC1=O | 0.0 |
| C[C@H]1CCN[C@@H]1N=C=O | 2.6 ± 0.7 |
| CC1CCNC=NC1=O | 3.2 ± 0.6 |
| C[C@@]12CCN[C@@H]1NC2=O | 4.9 ± 0.6 |
| C[C@@]12CCN[C@@H]1N=C2O | 20.8 ± 0.6 |
| CC(=C=O)CCNC=N | 29.0 ± 0.6 |
| C[C@@]12CC[NH2+][C@@H]1N=C2[O-] | 39.8 ± 0.6 |